Lowest calculated barriers found (gas phase, electronic energies; reactants and products apart; machine-learned potential, ±0.7 kcal/mol)

reaction, barrier, reaction energy (kcal/mol)
O=[N+]([O-])COO.[CH2-][S+](C)C>>C=O.CSC.O=NCOO,24,-33